Lowest calculated barriers found (gas phase, electronic energies; products apart; closed-shell steps only; from a machine-learned potential, ±0.6 kcal/mol)

reaction, reaction energy, barrier (kcal/mol)
C=CC(Br)O/C=C\F>>O=CC(F)C/C=C/Br,-18.7,36.2
CCOC(OC)SN>>CCOC(=S)OC.N,-15.3,62.8
CCOC(OC)SN>>CCOC(N)(S)OC,-12.4,67.8
CCOC(OC)SN>>C=C.COC(O)SN,+16.0,70.7
CCOC(OC)SN>>CCSN.COC=O,-10.4,71.3
CCOC(OC)SN>>CCOC.NSC=O,+3.4,73.6
CCOC(OC)SN>>C=O.CC.NSC=O,+12.4,87.9
CCOC(OC)SN>>CC.COC(=O)SN,-18.5,93.8
C=CC/C=C\OC(C#N)C=C>>C=CCC(C=O)C/C=C/C#N,-23.3,26.7
NC(CBr)C1COC1>>CC(N)(Br)C1COC1,-7.7,49.3
NC(CBr)C1COC1>>C=CC(N)CBr.C=O,+10.2,66.5
NC(CBr)C1COC1>>C=C(CO)C(N)CBr,-11.0,89.8
NC(CBr)C1COC1>>CBr.N=CC1COC1,+21.1,103.1